Calculated reactions (gas phase, no zero-point energy; closed-shell steps only)

**N#CCPCOc1ccccc1**
  C=PCC#N.Oc1ccccc1   activation energy 54.8 ± 0.8 kcal/mol
  N#CCP1COC2=CCC=CC21   activation energy 76.3 ± 0.8 kcal/mol
  N=C1CP1COc1ccccc1   activation energy 84.8 ± 0.8 kcal/mol
  C#N.C=PCOc1ccccc1   activation energy 102.9 ± 0.8 kcal/mol  (loss of hydrogen cyanide)

* * *

**c1ccc(CCPC2CCC2)cc1**
  C=C(CC)PCCc1ccccc1   activation energy 76.9 ± 2.2 kcal/mol

* * *

**COCCPc1ccccc1**
  COCC/P=C1\C=CC=CC1   activation energy 70.6 ± 0.8 kcal/mol  ([1,3] hydrogen shift)
  CO[C@H]1CPC2=CC=CC[C@@H]21   activation energy 90.0 ± 2.1 kcal/mol